Loss of ethylene, calculated reaction energy and barrier (gas phase, no zero-point energy; products apart, ions in contact; closed-shell steps only; ±2 kJ/mol)

reaction energy, barrier in kJ/mol
CCOC(F)C(C)(C)ON>>C=C.CC(C)(ON)C(O)F  +70  300
C[Si](C)(Cl)CCN>>C=C.C[Si](C)(N)Cl  +6  222
CCSCCC(C)C>>C=C.CC(C)CCS  +106  320
C[C@H]1C[C@@H]1[CH+]c1ccccc1>>C=C.C=C[CH+]c1ccccc1  +126  206
C=C(CC)N(CC)CC>>C=C.C=C(CC)NCC  +75  307
C=CC(C)(NC)NC>>C/N=C(/C)NC.C=C  +36  305
CCP/C(C)=C(\N)S>>C=C.CC(=P)C(N)S  +151  247
O=C(CCF)OCCl>>C=C.O=C(F)OCCl  +88  301
C/C=C/C(=C=C=NC)CC>>C/C=C/C#C/C=N/C.C=C  +97  232
C=C(S)C(CC)CO>>C/C(S)=C/CO.C=C  +104  242
C=CC(C)(NC)NC>>C/N=C(\C)NC.C=C  +31  299
CCC(Br)C#CCN>>C=C.NCC=C=CBr  +117  259